Isomers by computed energy, eV (gas phase, electronic energies; best shapes found)

isomer,energy
CC([O-])c1cccs1,0.00
CC(O)c1[c-]ccs1,0.58 ± 0.03
C[C-](O)c1cccs1,0.67 ± 0.02
CC1O/C1=C\C=C/[S-],1.02 ± 0.02
[CH2-]C(O)c1cccs1,1.17 ± 0.02

isomer,energy
CC([O-])c1ccc(F)cc1,0.00
CC(O)c1[c-]cc(F)cc1,0.56 ± 0.03
C[C-](O)c1ccc(F)cc1,0.78 ± 0.03
[CH2-]C(O)c1ccc(F)cc1,1.11 ± 0.03

isomer,energy
CN(C)C1=CC(O)C(=S)C1,0.00
CN(C)[C@@H]1CC(=S)[C@H]2O[C@H]21,0.75 ± 0.03
CN(C)[C@@H]1C=C(S)[C@H]2O[C@H]21,1.00 ± 0.03
CN(C)C1C=[O+]C=C([S-])C1,1.82 ± 0.09
C[NH+](C)[C@@H]1C=C([S-])[C@H]2O[C@H]21,2.10 ± 0.03

isomer,energy
C=COC(C)=N,0.00
CC(=O)C1CN1,0.22 ± 0.02
CC1NCC1=O,0.26 ± 0.02
C=[NH+]/C(C)=C/[O-],0.71 ± 0.02
CC1(O)C=CN1,0.77 ± 0.02
C=C1NCC1O,0.78 ± 0.02
C[C@@]12NC[C@@H]1O2,1.27 ± 0.02